Computed barriers and reaction energies (gas phase, electronic energies; products apart; machine-learned potential)

reactant: C[C@H]([C@]1(C)C[C:3](C)=[CH:2]1)[BH2:1]
product: C[C@@H]1[C@]2(C)C[C@:3](C)([BH:1]1)[CH2:2]2
bonds: broken B1–H4; formed B1–C3, C2–H4
reaction energy: -22.6 ± 0.7 kcal/mol
barrier: 15.1 ± 0.7 kcal/mol

reactant: CC1=C[C@:3](C)([C@@H:2](C)[BH2:1])[CH2:4]1
product: C/C(=C/[C:3](C)=[CH:2]/C)[CH2:4][BH2:1]
bonds: broken B1–C2, C3–C4; formed B1–C4
reaction energy: -19.8 ± 0.6 kcal/mol
barrier: 17.4 ± 0.6 kcal/mol

reactant: B[C@H](C)[C@@:1]1(C)C=C(C)[CH2:2]1
product: BC(C)/[C:1](C)=C/C(C)=[CH2:2]
bonds: broken C1–C2
reaction energy: -10.8 ± 0.6 kcal/mol
barrier: 39.2 ± 0.6 kcal/mol

reactant: B[C@H:1](C)[C@@:2]1(C)C=C([CH3:3])C1
product: B[CH2:1]C.C[C:2]1=CC(=[CH2:3])C1
bonds: broken C1–C2, C3–H4; formed C1–H4
reaction energy: 22.6 ± 0.6 kcal/mol
barrier: 65.8 ± 2.1 kcal/mol

reactant: C=CC(=[O:1])[S:2][CH:3](C)[SH:4]
product: C=CC([OH:1])=[S:2].C[CH:3]=[S:4]
bonds: broken S2–C3, S4–H5; formed O1–H5
reaction energy: 23.9 ± 0.6 kcal/mol
barrier: 28.7 ± 0.6 kcal/mol

reactant: C=C[C:1](SC(C)[SH:3])=[O:2]
product: C=C[C@:1]1([OH:2])S[C@H](C)[S:3]1
bonds: broken S3–H4; formed C1–S3, O2–H4
reaction energy: 11.2 ± 0.6 kcal/mol
barrier: 45.4 ± 0.6 kcal/mol

reactant: C=C[C:1](=O)[S:2][CH:3](C)[SH:4]
product: C=C[C:1](=O)[SH:4].C[CH:3]=[S:2]
bonds: broken C1–S2, C3–S4; formed C1–S4
reaction energy: 22.9 ± 0.6 kcal/mol
barrier: 48.5 ± 0.6 kcal/mol

reactant: C=CC(=[O:1])[S:2][CH:3](S)[CH3:4]
product: C=CC([OH:1])=[S:2].S[CH:3]=[CH2:4]
bonds: broken S2–C3, C4–H5; formed O1–H5
reaction energy: 26.7 ± 0.6 kcal/mol
barrier: 52.0 ± 0.6 kcal/mol

reactant: CC(SC(=O)[CH:2]=[CH2:1])[SH:3]
product: C[C@H]1SC(=O)[C@@H:2]([CH3:1])[S:3]1
bonds: broken S3–H4; formed C1–H4, C2–S3
reaction energy: -20.4 ± 0.6 kcal/mol
barrier: 57.0 ± 2.1 kcal/mol